Loss of methanol, calculated (electronic energies, gas phase; products apart; closed-shell steps only; ±0.6 kcal/mol)

reaction energy, barrier in kcal/mol
COCCSSC>>C=CSSC.CO  15.6  65.6
COP(S)C(C)(O)C(C)=O>>CC(=O)C(C)(O)P=S.CO  29.8  40.8
COCNC(N)CO>>C=NC(N)CO.CO  16.6  60.1
C=C(CO)C(S)CO>>C=C(C=S)CO.CO  20.6  84.0
CC(O)(CO)/C(O)=C(\F)C[SiH3]>>CC(=O)/C(O)=C(\F)C[SiH3].CO  9.1  92.7
C=C(C)[C@](C)(OC)[C@H](C)N>>C=C(C)C(=C)C(C)N.CO  14.6  66.3